Hydrogen shift, calculated barrier (gas phase, no zero-point energy; closed-shell steps only)

barrier in kJ/mol
C/C=C1\CPN(C)\C1=N/S → C/C=C1\C[P-]N(C)C1N=[SH+]: 283 ± 9
OCC1COC(CF)=NC1=S → OCC1=C([S-])[NH+]=C(CF)OC1: 366 ± 3
C[C@@H]1NN(C)C(=O)[C@]1(C)O → C[C-]1N[NH+](C)C(=O)C1(C)O: 375 ± 3
CN1C=C(C#N)OC(F)C1=O → C[N+]1=CC(C#N)OC(F)=C1[O-]: 301 ± 3
CN1CON=C1F → C[N+]1=CO[N-]C1F: 296 ± 2
CN1C[C@@H]2C[C@@]1(N)NN2 → C[NH+]1CC2[CH-]C1(N)NN2: 287 ± 3
N/C=C1\C(=S)PC1Cl → [NH2+]=C[C@@H]1C([S-])=P[C@H]1Cl: 244 ± 2
CN1C=C(C#N)OC(F)C1=O → C[NH+]1C=C(C#N)OC(F)=C1[O-]: 397 ± 3
CN1NC/C(=C\C=O)C1CN → C[NH+]1NC=C(/C=C/[O-])C1CN: 263 ± 3
C[C@@H]1C2=NC[C@H]1[C@H](O)C2=O → C[C@@H]1C2=[NH+]C[C@H]1C(O)=C2[O-]: 161 ± 3
C[C@@]12C[C@]1(CBr)C(=O)CCN2 → C[C@@]12C[C@]1(CBr)C([O-])=CC[NH2+]2: 253 ± 3
C[C@@H]1CN[C@H](F)C1(C)C → C[C-]1C[NH2+]C(F)C1(C)C: 347 ± 3